Calculated reaction energies (gas phase, electronic energies; reactants and products apart; closed-shell steps only; from a machine-learned potential)

Reactions of CC#C/N=C(/C#N)C=O
- CC=C=NC(=C=O)C#N: ΔE -35 ± 3 kJ/mol
- C=CC#[N+]/C(C#N)=C/[O-]: ΔE -2 ± 3 kJ/mol
- C=C=C=NC(C#N)C=O: ΔE +42 ± 3 kJ/mol
- C/C=C1\N=C(C#N)C1=O: ΔE -70 ± 3 kJ/mol
Reactions of C[C@@H]([C@H]1CO1)[C@H](C)N
- C[C@H]1[C@H](O)CN[C@H]1C: ΔE -92 ± 2 kJ/mol
- CC(=O)[C@H](C)[C@H](C)N: ΔE -123 ± 2 kJ/mol
- C[C@@H](CC=O)[C@H](C)N: ΔE -95 ± 2 kJ/mol
- C/C(=C/CO)C(C)N: ΔE -46 ± 2 kJ/mol
- C=C[C@@H](C)[C@H]1CO1.N: ΔE +68 ± 2 kJ/mol
Reactions of NBC#CF.OC1(F)OCS1
- NB/C=C(\F)OC1(F)OCS1: ΔE -170 ± 3 kJ/mol
- NB/C(=C\F)OC1(F)OCS1: ΔE -146 ± 3 kJ/mol
Reactions of C=NC(O)(C=S)C(=O)C#CN
- NC(=C=C=O)C/N=C(\O)C=S: ΔE -114 ± 3 kJ/mol
- C=[NH+]C(O)(C=S)C([O-])=C=C=N: ΔE +86 ± 4 kJ/mol
- C=NC(=O)C=S.NC=C=C=O: ΔE +11 ± 3 kJ/mol
- C=NC(O)(C=S)C(O)=C=C=N: ΔE +28 ± 3 kJ/mol
- C=NC(O)=C=S.NC=C=C=O: ΔE +88 ± 3 kJ/mol
- C=N[C@]1(O)C2=C=C(N)S[C@@H]1O2: ΔE +195 ± 3 kJ/mol
Reactions of O=C1C=CC([O-])(F)C(c2ccc(Cl)cc2)=C1
- O=C1C(c2ccc(Cl)cc2)=CC([O-])=CC1F: ΔE +28 ± 5 kJ/mol
- O=C1C=CC([O-])=CC1(F)c1ccc(Cl)cc1: ΔE +33 ± 5 kJ/mol
- O=C1C=CC([O-])=C(c2ccc(Cl)cc2)C1F: ΔE -8 ± 5 kJ/mol
- O=C1C=CC([O-])(F)C=C1c1ccc(Cl)cc1: ΔE +13 ± 5 kJ/mol
- O=C1C=CC([O-])=C/C1=C1\C=CC(Cl)=CC1F: ΔE +76 ± 5 kJ/mol
Reactions of BrSC1C=C1.CN1ON=C1O
- CN1ON([C@H]2C[C@@H]2SBr)C1=O: ΔE -255 ± 3 kJ/mol
- CN1ON([C@H]2C=C2SBr)[C@H]1O: ΔE -57 ± 3 kJ/mol